Loss of ammonia, calculated reaction energy (gas phase, electronic energies; products apart; closed-shell steps only; ±0.6 kcal/mol)

(reaction energy; kcal/mol)
NC=C=CSN → N.NC#CC=S: 9.2
N[C@H]1CC(=O)[C@@H]1O → N.O=C1C=CC1O: 18.5
C[Si@H](F)O[Si@@H]1[C@@H](CF)[C@@]1(N)F → C[Si@H](F)O[Si@H]1C(F)=C1CF.N: 20.3
C=C1NC1(N)CC → C=C1N=C1CC.N: 20.3
CCN1CN=C(Cl)CC1N → CCN1C=CC(Cl)=NC1.N: 9.8
NC1(O)N=CCO1 → N.O=C1N=CCO1: 1.1
C=CC(C)(N)NCNC → C=CC(=C)NCNC.N: 10.3
C/C=C(\CNCN)NO → C=NC/C(=C\C)NO.N: 12.2
CC[C@](C)(Cl)O[C@H](C)N → C=COC(C)(Cl)CC.N: 22.0
CC1(CC(N)=O)COC1 → CC1(C=C=O)COC1.N: 38.9
C#CC(NN)C(C)=O → C#CC(=N)C(C)=O.N: -12.3
CC(C)/C=C(\F)C(=O)CNN → CC(C)/C=C(\F)C(=O)C=N.N: -8.8